Easiest computed reactions found for COC[Si](C)(C)C, by partner (gas phase, no zero-point energy; reactants and products apart; closed-shell steps only; ±3 kJ/mol)

| partner | products | barrier (kJ/mol) | reaction energy (kJ/mol) |
|---|---|---|---|
| methylamine | C.CN[Si](C)(C)COC | 208 | -62 |
| hydroxylamine | C.COC[Si](C)(C)NO | 259 | -50 |
| water | C.COC[Si](C)(C)O | 214 | -110 |
| methyl azide | COC(N(C)N=N)[Si](C)(C)C | 217 | -61 |
| methylborane | CBC(OC)[Si](C)(C)C.[H][H] | 97 | -9 |
| methyl vinyl ether | COC(C)[O+](C)[CH-][Si](C)(C)C | 255 | 218 |
| ammonia | C.COC[Si](C)(C)N | 223 | -60 |